Calculated reactions, lowest barriers found (gas phase, electronic energies; products apart; machine-learned potential, ±0.8 kcal/mol)

reactant: CCC(O)(Cl)C/C(N)=C/OC
product: CCC([O-])(Cl)CC(=[NH2+])COC
barrier: 31.9 kcal/mol
reaction energy: 27.7 kcal/mol

reactant: CCC(O)(Cl)C/C(N)=C/OC
product: CC/C(Cl)=C\C(N)=C\OC.O
barrier: 77.4 kcal/mol
reaction energy: 18.9 kcal/mol

reactant: CCC(O)(Cl)C/C(N)=C/OC
product: CC.CO/C=C(\N)CC(=O)Cl
barrier: 90.4 kcal/mol
reaction energy: 11.1 kcal/mol